Isomers, calculated energies in kJ/mol (gas phase, no zero-point energy; best shapes found)

C[C@]1(O)CNOC[C@H]1F < C[C@@H](C=O)[C@H](F)CON < C/C(CO)=C(/F)CON < C=C(CO)C(F)CON < C[C@@]1([C@H](F)CON)CO1
0, 50 ± 3, 97 ± 3, 104 ± 3, 130 ± 3

COCC(=O)C=C=O < COC1C(=O)C=C1O < COC1C(=O)CC1=O < CO/C=C(\O)C=C=O < COC1=C(O)C=C1O
0, 54 ± 1, 55 ± 1, 63 ± 1, 281 ± 1

N#C[CH-]C(F)F < N#CC[C-](F)F < [NH-]C#CC(F)F < N=[C-]C=C(F)F
0, 117 ± 2, 136 ± 2, 260 ± 2

C=CC(O)(C=C)C(=N)[O-] < C=CC([O-])(C=C)C(N)=O < C=CC([O-])(C=C)C(=N)O < C=[C-]C(O)(C=C)C(N)=O
0, 39 ± 3, 102 ± 3, 153 ± 3

O=C1CC(=O)N(c2ccc(F)cc2)C(=O)N1 < O=C1CC(O)=NC(=O)N1c1ccc(F)cc1 < O=C=NC(=O)CC(=O)Nc1ccc(F)cc1 < O=C1CC(=O)N(c2ccc(F)cc2)C(O)=N1
0, 57 ± 5, 73 ± 5, 76 ± 5

C[C@H]1N[C@@H]2ON[C@@]1(C)O2 < C=C[C@@]1(C)NO[C@@H](N)O1 < C=CC(C)(O)NOC=N < C=CC(C)(NO)OC=N < C=CC(=C)OC(N)ON
0, 36 ± 3, 64 ± 3, 77 ± 3, 105 ± 3

COC1=NC=CC(=O)C1 < C=C1N=C(OC)CC1=O < C#CC(=O)/C=C(\N)OC < C#CC(=O)CC(=N)OC < C=C(NC=C=C=O)OC < N=C1CC(O)=C=CCO1 < C=C1C(=O)C1C(=N)OC
0, 15 ± 3, 143 ± 3, 168 ± 3, 180 ± 3, 199 ± 3, 237 ± 3

CC1(C)NCC1(C)C(=O)O < CC1(C)NC1(C)CC(=O)O < COC(=O)C1(C)NC1(C)C < CC1(C)NC1(C)C(=O)CO < CC1(C)N[C@@]1(C)[C@@H](O)C=O < CC1(C)N[C@@]1(C)[C@]1(O)CO1 < CC(C)N[C@]1(C)O[C@]12CO2
0, 9 ± 3, 43 ± 3, 80 ± 3, 106 ± 3, 168 ± 3, 219 ± 3

CCOc1c(C)cnn1O < CCOc1c(C)c[nH][n+]1[O-] < CCOC1C(C)=CN=[N+]1[O-] < CCO/C(=N/O)C1(C)C=N1 < CC1=CNN(O)[C@@]12O[C@H]2C
0, 26 ± 3, 50 ± 3, 106 ± 3, 111 ± 3

CN(C=O)C1CS1 < C/N=C/O/C=C\S < C=NCO/C=C/S < CN1COC1C=S < C[N+]1=COC1C[S-]
0, 75 ± 2, 129 ± 2, 164 ± 2, 284 ± 2